Computed reactions and their energies (gas phase, no zero-point energy; relative to separate molecules; products apart, ions in contact; machine-learned potential, ±0.6 kcal/mol)

Reactions of C/N=C1/CNO1.C=CC(=S)ON
- C=NC1(CCC(=S)ON)CNO1: reaction energy -18 kcal/mol

---

Reactions of CB1ONC(C)(Cl)S1
- CB1ON=C(C)S1.Cl: reaction energy -5 kcal/mol
- CB(S)O/N=C(/C)Cl: reaction energy 4 kcal/mol
- CB=O.CNC(=S)Cl: reaction energy -10 kcal/mol

---

Reactions of C=C1NOC1=N.CSC=C=O
- C=C1C(=N)ON1/C(O)=C\SC: reaction energy -17 kcal/mol
- CSCC(=O)CC1=NOC1=N: reaction energy -35 kcal/mol

---

Reactions of CC(=O)N/C=C/N(C)C.F
- CC(=O)NCC(F)N(C)C: reaction energy -14 kcal/mol
- CC(=O)F.CN(C)/C=C/N: reaction energy 11 kcal/mol

---

Reactions of CN(C)/C=C\Cl.Cl
- CN(C)C(Cl)CCl: reaction energy -23 kcal/mol
- CN(C)CC(Cl)Cl: reaction energy -14 kcal/mol

---

Reactions of CN1C=CCC1(C)O
- C/N=C/CCC(C)=O: reaction energy -1 kcal/mol
- Cc1cccn1C.O: reaction energy -6 kcal/mol
- C=CCN(C)C(C)=O: reaction energy -3 kcal/mol
- C.CN1C=CCC1=O: reaction energy -5 kcal/mol

---

Reactions of CC1(SC=O)C=COC1
- CC1=CC(OC=S)OC1: reaction energy 6 kcal/mol
- Cc1ccoc1.OC=S: reaction energy 7 kcal/mol
- CC1=CCOC1.O=C=S: reaction energy -9 kcal/mol

---

Reactions of C[BH2-]C(C=[N+](C)C)c1cccs1
- CBC(CN(C)C)c1cccs1: reaction energy -15 kcal/mol
- C[BH2-]C(C=C=CC=S)C=[N+](C)C: reaction energy 45 kcal/mol

---

Reactions of CCC(C)(CC)NCF
- C=NC(C)(CC)CC.F: reaction energy 15 kcal/mol
- C/C=C(/C)CC.C=N.F: reaction energy 35 kcal/mol
- C/C=C(/C)CC.NCF: reaction energy 16 kcal/mol
- C=C(CC)CC.NCF: reaction energy 18 kcal/mol
- C.CCC(CC)=NCF: reaction energy 17 kcal/mol

---

Reactions of CC([OH2+])Cl
- CC=[OH+].Cl: reaction energy -4 kcal/mol
- CC(=[OH+])Cl.[H][H]: reaction energy 15 kcal/mol

---

Reactions of C/C=C(\SC)N(Br)C(C)O
- CS/C(=N/[C@@H](C)O)[C@H](C)Br: reaction energy -27 kcal/mol
- CS/C(=N\[C@@H](C)O)[C@H](C)Br: reaction energy -28 kcal/mol
- C=C/C(=[NH+]/C(C)O)SC.[Br-]: reaction energy -19 kcal/mol

---

Reactions of N[C@@H]1OC2=C[C@@H]2[C@H]1F
- N=C[C@H](F)[C@H]1CC1=O: reaction energy -37 kcal/mol
- C=C1C=C(F)C(N)O1: reaction energy -65 kcal/mol